Computed reactions and their energies (gas phase, no zero-point energy; reactants and products apart; closed-shell steps only; machine-learned potential)

# N/C=C\c1ccc(C(F)(F)F)cc1
* N=C/C=C1/C=CC(C(F)(F)F)=CC1, ΔE 115 ± 4 kJ/mol

* * *

# C[C@@]1(F)C(O)=C[C@@H]1O
* C/C(F)=C(O)/C=C/O, ΔE -18 ± 2 kJ/mol
* CC1(F)C=CC1=O.O, ΔE 20 ± 2 kJ/mol
* C[C@@]1(F)C(=O)C[C@@H]1O, ΔE -37 ± 2 kJ/mol
* C=C(O)C(C)(F)C=O, ΔE -47 ± 2 kJ/mol
* C[C@H](F)[C@@H](O)C=C=O, ΔE -40 ± 2 kJ/mol

* * *

# N=C[C@@H]1O[C@H](N)[C@@H](O)S1
* N=C[C@@H](O)S[C@@H](O)C=N, ΔE 41 ± 3 kJ/mol
* N=COC(C=N)SCO, ΔE 38 ± 3 kJ/mol

* * *

# C#CC1COC1.NC1=CCN1
* C=C(C1COC1)C1CN=C1N, ΔE -222 ± 3 kJ/mol

* * *

# N=C=C(N)C#CCC=O
* N#CC(N)=C=CCC=O, ΔE -115 ± 3 kJ/mol
* N=CC(=N)C#CCC=O, ΔE -67 ± 3 kJ/mol
* N=[C-]C([NH3+])=C=C=CC=O, ΔE 193 ± 3 kJ/mol
* C=C=C=C(N)C(=N)C=O, ΔE -57 ± 3 kJ/mol
* C=C=C=C(N)C=N.[C-]#[O+], ΔE -52 ± 3 kJ/mol

* * *

# N/C=C/CCO
* C=CCN.C=O, ΔE 110 ± 2 kJ/mol
* NC1CCCO1, ΔE -45 ± 2 kJ/mol
* N=CCCCO, ΔE -9 ± 2 kJ/mol
* C=C/C=C/N.O, ΔE 35 ± 2 kJ/mol
* NCC1CCO1, ΔE 55 ± 2 kJ/mol